Addition: 6 computed examples (electronic energies, gas phase; relative to separate molecules; closed-shell steps only)

(barrier, reaction energy; kJ/mol)
- C#CNC(F)P.C/C(S)=C/O → CC(=S)[C@H](O)C[C]N[C@H](F)P: 135 ± 3, -34 ± 3
- C=C(F)NCC.C=NN=C → CCN/C(F)=C/C/N=N/C: 263 ± 3, -81 ± 3
- O=C=CC(=O)S.Sn1nn[nH][nH][nH]1 → O=CC(Sn1nn[nH][nH][nH]1)C(=O)S: 166 ± 9, -67 ± 4
- CSCCSC.N=C(O)C#[N+][S-] → CSCC(SC)/C(=N\S)C(=N)O: 185 ± 4, -111 ± 4
- CC=C1CSC1.CS/C(F)=N/O → CCC1(C(F)(N=O)SC)CSC1: 166 ± 4, -43 ± 4
- FC1=NCC1Br.S=C1CNC1=S → F[C@H]1[C@@H](Br)CN1SC1=NCC1=S: 165 ± 4, -9 ± 4